Isomers by computed energy, kcal/mol (gas phase, no zero-point energy; best shapes found)

C[C@H]1CCN2SN[C@@H]1[C@@H]2N < C[C@H]1CCNSN[C@@H]1C=N < C=C[C@H](C)[C@@H](C=N)NSN < C=NSNC(C=N)C(C)C < C[C@@H](CCN=S)[C@H](N)C=N < C[C@@H](CCN)[C@@H](C=N)N=S
0, 10 ± 1, 20 ± 1, 24 ± 1, 32 ± 2, 36 ± 2

NC[C@H]1C[C@]1(F)C(=O)F < C=C(CN)/C(F)=C(\O)F < NC/C=C/C(F)=C(\O)F < O[C@]1(F)NC[C@H]2C[C@@]21F < [NH3+]C[C-]1CC1(F)C(=O)F
0, 9 ± 1, 17 ± 1, 52 ± 1, 61 ± 1

CC(C)[C@H]1CO[C@@](N)(O)C1 < CC[C@H]1CO[C@@](N)(OC)C1 < CCC(C)COC(=N)OC < CCC(CO)CC(=N)OC < CCC(/C=C(/N)OC)CO
0, 12 ± 1, 15 ± 1, 16 ± 1, 30 ± 1

C=C(C)C(Br)(Br)[SiH](N)O < C=C(C)C(Br)(Br)N[SiH2]O < CC1CON[SiH2]C1(Br)Br < C=C(C)C(Br)(Br)[SiH2]NO
0, 17 ± 1, 77 ± 1, 88 ± 1

N#C[C@H]1CC[C@H](N)O1 < N=C=CCCC(N)=O ≈ CCC(C#N)OC=N < N#CC(O)CCC=N
0, 6 ± 1, 6 ± 1, 8 ± 1

CC(Cl)NCC=C=S < C=C=CSNC(C)Cl < CC(Cl)NCC1=CS1
0, 18 ± 1, 29 ± 1